Substituent effects on [R]c1ccccc1 with hydroxide (hydrogen transfer between molecules), calculated (gas phase, no zero-point energy; relative to the pair in contact; products in contact; lowest routes found; ±2 kJ/mol)

R = dimethylamino: CN(C)c1ccccc1.[OH-] → CN(C)c1cc[c-]cc1.O

R,barrier / kJ/mol,reaction energy / kJ/mol
silyl,20,13
propynyl,21,15
amino,28,24
methyl,44,40
difluoromethyl,57,51
dimethylamino,60,55